Calculated reaction energies (gas phase, no zero-point energy; products apart; ±0.5 kcal/mol)

reactant: C#CC(C)(N/C=C/N)C(C)C
product: CC(=C=CC(N)C=N)C(C)C
reaction energy: -11.8 kcal/mol

reactant: C#CC(C)(N/C=C/N)C(C)C
product: C=C=C(C)C(C)C.N=C=CN
reaction energy: 23.2 kcal/mol

reactant: C#CC(C)(N/C=C/N)C(C)C
product: CC(C)[C@@]1(C)C=C1[C@H](N)C=N
reaction energy: 7.6 kcal/mol

reactant: C#CC(C)(N/C=C/N)C(C)C
product: C#C/C(C)=N\C=C\N.CCC
reaction energy: 7.9 kcal/mol

reactant: C[C@@H](N=N)[C@H](O)S
product: C[C@@H](N=[NH2+])[C@H](O)[S-]
reaction energy: 20.0 kcal/mol

reactant: C[C@@H](N=N)[C@H](O)S
product: C/C=N/N.O=CS
reaction energy: 4.4 kcal/mol

reactant: C[C@@H](N=N)[C@H](O)S
product: C/C=N\N.O=CS
reaction energy: 4.5 kcal/mol

reactant: C[C@@H](N=N)[C@H](O)S
product: CC(C=S)N=N.O
reaction energy: 13.1 kcal/mol

reactant: C[C@@H](N=N)[C@H](O)S
product: CC(C=O)N=N.S
reaction energy: 12.9 kcal/mol